Addition, calculated (electronic energies, gas phase; relative to separate molecules; closed-shell steps only; machine-learned potential)

reaction energy, barrier in kcal/mol
C=CC=C.Cl | C=CC(C)Cl | -16.8 ± 0.3 | 36.4 ± 0.4
C=C(C)N.NO | CC(C)(N)ON | -21.3 ± 0.4 | 37.1 ± 0.5
Br.C=C/C=C\[N+](=O)[O-] | O=[N+]([O-])/C=C\CCBr | -17.6 ± 0.6 | 41.0 ± 0.6
C#N.C=C/C=C/CCl | C/C=C/C(C#N)CCl | -25.9 ± 0.6 | 59.0 ± 0.6
C/C=C\N.CS | CSC(C)CN | -19.0 ± 0.4 | 49.0 ± 0.5
C#N.C=C/C=C/[Si](C)(C)C | C=C=CC(N=C)[Si](C)(C)C | 14.1 ± 0.7 | 57.3 ± 0.7
Br.C=C/C=C/CF | C=CC(Br)CCF | -18.2 ± 0.5 | 33.8 ± 0.6
C/C=C\OC.Nc1ccccc1 | CO/C=C\CC1(N)C=CCC=C1 | 15.1 ± 0.8 | 65.3 ± 2.2
C/C=C/N(C)C.C=CC(=C)OC | C=CC(CCC(=C)OC)N(C)C | -15.9 ± 0.8 | 37.7 ± 0.8
C/C=C/N.C=CC(=C)C | C/C=C/NCC=C(C)C | -16.1 ± 0.6 | 39.3 ± 0.6
C=CC.CBC | CB(C)C(C)C | -31.5 ± 0.4 | 2.9 ± 0.4
C=C/C=C/c1ccc(OC)cc1.Cl | C/C=C\C(Cl)c1ccc(OC)cc1 | -11.0 ± 0.9 | 22.7 ± 0.9
C=C(C)CN.Cl | CC(CN)CCl | -17.8 ± 0.4 | 41.9 ± 0.4
C=C(C)c1ccc(N)cc1.S | C=C(C)[C@@H]1C=CC(N)=C[C@H]1S | 15.1 ± 0.8 | 53.9 ± 0.8
C=C(C)O.C=CN(C)C | C=C(O)CC(C)N(C)C | -16.5 ± 0.6 | 38.2 ± 0.7
C=C/C=C/OC.N | CO/C=C/C(C)N | -12.4 ± 0.5 | 61.0 ± 0.5
C=C/C=C\[SiH3].Cl | C=CC(Cl)C[SiH3] | -15.2 ± 0.4 | 37.4 ± 0.4
C/C=C/CC(=O)O.CN | CCC(CC(=O)O)NC | -18.7 ± 0.6 | 54.0 ± 0.6
C=C/C=C\F.Oc1ccccc1 | OC1(CC=C=CF)C=CC=CC1 | 28.6 ± 0.8 | 66.0 ± 0.8
C=C/C=C/CC(=O)O.P | O=C(O)CC/C=C\CP | -21.7 ± 0.6 | 36.2 ± 2.1
C=C/C=C\OC.F | COC/C=C/CF | -5.0 ± 0.5 | 68.5 ± 0.5
Br.C=C/C=C/S(C)=O | C=CCC(Br)S(C)=O | -16.1 ± 0.6 | 42.7 ± 0.6
C=CC.CN(C)C | CCCCN(C)C | -23.6 ± 0.5 | 94.7 ± 0.6
C=C/C=C/CC.C=P | C=CC(/C=C\C)CP | -19.8 ± 0.6 | 23.4 ± 0.6
C=C/C=C/c1ccc(F)cc1.S | C=CCC(S)c1ccc(F)cc1 | -12.6 ± 0.8 | 50.5 ± 2.2